Isomers by computed energy, kJ/mol (electronic energies, gas phase; best shapes found; ±2 kJ/mol)

O=C(CCCl)NO  0
OCC/C(Cl)=N/O  55
OC1(Cl)CCON1  57
OCC/C(Cl)=N\O  74
CCO/C(Cl)=N\O  104
[O-]/[NH+]=C(/Cl)CCO  110
ONC1(Cl)CCO1  127

---

C=C=CCNC(=C)CCl  0
C=C=CCN/C(C)=C/Cl  5
C#CC(CN)/C(C)=C/Cl  5
C#C[C@@H]1CN[C@@]1(C)CCl  20

---

O=C(F)COCF  0
COC(F)C(=O)F  19
O=CC(O)(F)CF  28
O[C@@]1(F)CO[C@@H]1F  78

---

CS(=O)(=O)Cc1ccco1  0
C=C=CC(=O)CS(C)(=O)=O  109
CS(=O)(=O)C=C=C/C=C\O  164
CS(=O)(O)=Cc1ccco1  183
C=S(=O)(O)Cc1ccco1  199